Computed reactions and their energies (electronic energies, gas phase; products apart; from a machine-learned potential, ±0.7 kcal/mol)

CC(C)O[C@](C)(N)[C@H:1]([NH2:2])[F:3]>>CC(C)OC(C)(N)[CH:1]=[NH:2].[FH:3]
broken C1–F3, N2–H4; formed F3–H4
ΔE 18 kcal/mol

CC(C)[O:1][C@@:2](C)([C@H](N)F)[NH2:3]>>CC(C)[OH:1].C[C:2](C(N)F)=[NH:3]
broken O1–C2, N3–H4; formed O1–H4
ΔE 15 kcal/mol

C[CH:1](C)[O:2][C@@:3](C)([C@H](N)F)[NH2:4]>>C[C:3](C(N)F)=[O:2].C[CH:1](C)[NH2:4]
broken C1–O2, C3–N4; formed C1–N4
ΔE 11 kcal/mol

C[C@@](N)([C@@H](F)[NH2:3])[O:2][CH:1](C)C>>C[C@@](N)([C@@H](F)[NH:3][CH:1](C)C)[OH:2]
broken C1–O2, N3–H4; formed C1–N3, O2–H4
ΔE -6 kcal/mol

C[C@](N)(O[CH:2]([CH3:1])[CH3:3])[C@H](N)F>>C[C@](N)(O[CH:2]=[CH2:1])[C@H](N)F.[CH4:3]
broken C1–H4, C2–C3; formed C3–H4
ΔE 21 kcal/mol